Lowest calculated barriers found (gas phase, electronic energies; products apart; ±0.6 kcal/mol)

Start: C[C@H](Br)[C@H]1OC1=O

| product | barrier (kcal/mol) | reaction energy (kcal/mol) | kind |
|---|---|---|---|
| CC(Br)C=O.[C-]#[O+] | 25.6 | -12.3 | retro-[2+1] cycloaddition |
| Br.C=CC1OC1=O | 59.3 | +21.0 | loss of hydrogen bromide |

* * *

Start: CC(F)(C#N)CSN

| product | barrier (kcal/mol) | reaction energy (kcal/mol) | kind |
|---|---|---|---|
| CC(F)(C#N)C=S.N | 52.9 | +15.9 | loss of ammonia |
| CC1(F)CSNC1=N | 61.3 | -3.6 |  |
| C=C(C#N)CSN.F | 62.3 | +11.6 | loss of hydrogen fluoride |
| C/C(C#N)=C\SN.F | 64.1 | +8.1 | loss of hydrogen fluoride |

* * *

Start: C/N=C(\N)C(C)=O

| product | barrier (kcal/mol) | reaction energy (kcal/mol) | kind |
|---|---|---|---|
| C=C([O-])C(=[NH2+])NC | 42.7 | +22.8 | [1,4] hydrogen shift |